Easiest computed reactions found for N#CCOC(F)(F)F, by partner (gas phase, electronic energies; relative to separate molecules; closed-shell steps only; ±3 kJ/mol)

| partner | products | barrier (kJ/mol) | reaction energy (kJ/mol) |
|---|---|---|---|
| acetic acid | CC(=O)OC(=N)COC(F)(F)F | 86 | -22 |
| 2-methoxybutadiene | C=C(CCN=C=COC(F)(F)F)OC | 201 | +37 |
| dimethylborane | CB(C)/N=C/COC(F)(F)F | 40 | -170 |
| ammonia | N=C(N)COC(F)(F)F | 211 | -66 |
| hydrogen cyanide | N=CN=C=COC(F)(F)F | 193 | +88 |
| 1,3-butadiene | C=CCCC(C#N)OC(F)(F)F | 322 | -99 |
| nitrone | CN1CN=C(COC(F)(F)F)O1 | 43 | -109 |
| silane | FC(F)(F)OC/C=N/[SiH3] | 213 | -106 |
| vinyl alcohol | N=C(CC=O)COC(F)(F)F | 88 | -89 |
| boron trifluoride | FB(F)/N=C(\F)COC(F)(F)F | 151 | +42 |
| hydroxyborane | OB/N=C/COC(F)(F)F | 83 | -144 |
| borane | B/N=C\COC(F)(F)F | 2 | -190 |
| water | N=C(O)COC(F)(F)F | 224 | -64 |
| hydrogen chloride | N=C(Cl)COC(F)(F)F | 165 | -31 |
| formic acid | N=C(COC(F)(F)F)OC=O | 90 | -18 |
| dimethylamine | CN(C)C(=N)COC(F)(F)F | 170 | -83 |